Calculated reactions, lowest barriers found (gas phase, no zero-point energy; reactants and products apart; closed-shell steps only; machine-learned potential, ±0.5 kcal/mol)

C=CC1CS1.O
* C[C@@H](O)[C@@H]1CS1, barrier 55.5 kcal/mol; energy change -16.6 kcal/mol  (addition)
* C[C@@H](O)[C@H]1CS1, barrier 56.6 kcal/mol; energy change -16.5 kcal/mol  (addition)
* OCCC1CS1, barrier 59.0 kcal/mol; energy change -11.7 kcal/mol  (addition)

* * *

O.OB(O)C1CS1
* C1CS1.OB(O)O, barrier 39.4 kcal/mol; energy change -10.9 kcal/mol

* * *

CS(=O)(=O)C1CS1.O
* CS(=O)(O)(O)C1CS1, barrier 46.0 kcal/mol; energy change 41.5 kcal/mol  (addition)

* * *

C#CCC1CS1.O
* C=C(O)CC1CS1, barrier 53.5 kcal/mol; energy change -30.7 kcal/mol  (addition)
* O/C=C/CC1CS1, barrier 55.4 kcal/mol; energy change -26.3 kcal/mol  (addition)

* * *

NC1CS1.O
* NC(O)CS, barrier 23.6 kcal/mol; energy change -15.1 kcal/mol